Easiest reactions found, calculated (electronic energies, gas phase; reactants and products apart; ±0.8 kcal/mol)

Reactant: C=CC(O)CO.CNSC(=O)O
Product: CNSC(=O)O[C@H](C)[C@H](O)CO
Reaction energy: -19.4 kcal/mol
Barrier: 31.5 kcal/mol

Reactant: C=CC(O)CO.CNSC(=O)O
Product: CNSC(=O)O[C@H](C)[C@@H](O)CO
Reaction energy: -18.5 kcal/mol
Barrier: 36.3 kcal/mol

Reactant: C=CC(O)CO.CNSC(=O)O
Product: CNSC(=O)OCCC(O)CO
Reaction energy: -16.3 kcal/mol
Barrier: 37.3 kcal/mol

Reactant: C=CC(O)CO.CNSC(=O)O
Product: C=CC(CO)OC(=O)O.CNS
Reaction energy: 1.2 kcal/mol
Barrier: 58.1 kcal/mol